Calculated relative energies of isomers, kcal/mol (electronic energies, gas phase; best shapes found)

BNc1[nH]c(N=C)nc1O < BNC1=N/C(=N\C)N=C1O < C=NC1=N[C@@H](O)[C@@H]2NBN12 < BNC1N=C(N=C)N=C1O < BNC/N=C(/N=C)N=C=O < BNC1(O)C=NC(N=C)=N1 < [BH2-]=NC1[NH+]=C(N=C)N=C1O
0.0, 1.2 ± 0.7, 8.4 ± 0.7, 11.3 ± 0.7, 11.9 ± 0.7, 20.9 ± 0.7, 53.5 ± 0.8

CC1(C)CCC=CC1=O < COC1=CC=CCC1C < COC1=C(C)CCC=C1 < COC1=C[C@@H]2C[C@@H]2[C@@H]1C
0.0, 21.9 ± 0.4, 25.8 ± 0.4, 35.1 ± 0.4

CC(=O)BNO < CC1(O)BNO1 < C/C(O)=[BH-]\[NH+]=O
0.0, 22.1 ± 0.4, 29.5 ± 0.4

CC1=C(O)S/C(=N\N)C1C < CC(/C=N/N)=C(\C)C(=O)S < CC1=C(C)C(=O)SN(N)C1 < CC(/C=N/N)=C(\C)C(O)=S < CC1=C(C)C(O)([S-])[N+](N)=C1 < C[C@@H](/C=N/N)[C@]1(C)SC1=O < CC1=CN(N)SC(O)=C1C
0.0, 4.7 ± 0.7, 5.3 ± 0.7, 7.5 ± 0.7, 11.7 ± 0.7, 14.0 ± 0.7, 25.1 ± 0.7

Cc1cc(S)c(Cl)o1 < C/C=C1/SC1C(=O)Cl < CC(=C=CS)C(=O)Cl < CC#CC(S)C(=O)Cl < CC#C/C(S)=C(/O)Cl < CC#C[C@@H]1S[C@@]1(O)Cl < CC1=C=CC(S)(Cl)O1
0.0, 13.4 ± 0.6, 17.6 ± 0.6, 22.8 ± 0.6, 32.1 ± 0.6, 38.4 ± 0.6, 68.9 ± 0.6

CCC1=C2OCOC2(C)CS1 < C=C1C/C(=C(/S)CC)OCO1 < CCC(=S)[C@@]12C[C@]1(C)OCO2 < C=C1CC1(OCO)C(=S)CC < CCC(=S)C1(OCO)C=C1C
0.0, 12.8 ± 0.8, 20.7 ± 0.8, 44.9 ± 0.8, 46.7 ± 0.8

[O-]/[N+](S)=C\c1cc(Cl)on1 < O=NC(=C=CCl)/C=[N+](\[O-])S < O=N/C(C#CCl)=C/N(O)S
0.0, 59.7 ± 0.7, 62.8 ± 0.7

CC1(C)CC(NN)=NO1 < CC1C/C(=N\O)N(N)C1 < CC1CON=C(NN)C1 < C=C(C)C/C(=N\O)NN < CC1(C)CC1(N=O)NN
0.0, 0.2 ± 0.6, 6.7 ± 0.6, 13.5 ± 0.6, 37.5 ± 0.6

C/C(=C\O[SiH3])C(=O)Cl < C/C(C=O)=C(\Cl)O[SiH3] < CC([SiH3])(C=O)C(=O)Cl
0.0, 10.4 ± 0.6, 19.1 ± 0.6

C#C/C(C)=C(\C)C(C)=S < C#CC(=C)/C(C)=C(/C)S < C=C=C(C)C1(C)CC1=S
0.0, 5.2 ± 0.6, 18.0 ± 0.6